Loss of propene, calculated barrier and reaction energy (electronic energies, gas phase; products apart; closed-shell steps only; from a machine-learned potential, ±0.7 kcal/mol)

(barrier, reaction energy; kcal/mol)
- CC(C)OC1(C#N)OCCO1 → C=CC.N#CC1(O)OCCO1: 62.7, 18.8
- C/C(N)=C(/C)N(C[SiH3])C(C)C → C/C(=N\C[SiH3])C(C)N.C=CC: 55.5, 16.3
- C=CC/C=C/O[Si](C)(C)C → C#CO[Si](C)(C)C.C=CC: 79.9, 41.2
- BNOC(=O)N(CC)C(C)C → BNO/C(O)=N\CC.C=CC: 64.2, 48.1
- CC/C=N/CC(C)C → C=CC.C=NCCC: 60.9, 29.7
- CCOC(CN)OC(C)C → C=CC.CCOC(O)CN: 72.2, 14.0